Computed reactions, easiest found (gas phase, no zero-point energy; relative to the pair in contact; products in contact)

Reactant: CC(=O)C=O.[Cl-]
Product: C=C([O-])C(O)Cl
Barrier: 42.0 ± 0.4 kcal/mol
Reaction energy: +22.5 ± 0.4 kcal/mol

Reactant: CC(=O)C=O.[Cl-]
Product: CC([O-])C(=O)Cl
Barrier: 47.0 ± 0.4 kcal/mol
Reaction energy: +27.2 ± 0.4 kcal/mol

Reactant: CC(=O)C=O.[Cl-]
Product: CC(=O)O[CH-]Cl
Barrier: 57.2 ± 0.5 kcal/mol
Reaction energy: +47.5 ± 0.4 kcal/mol

Reactant: CC(=O)C=O.[Cl-]
Product: CC(O)(Cl)[C-]=O
Barrier: 59.4 ± 0.4 kcal/mol
Reaction energy: +50.6 ± 0.4 kcal/mol

Reactant: CC(=O)C=O.[Cl-]
Product: C/C([O-])=C(/O)Cl
Barrier: 80.5 ± 0.5 kcal/mol
Reaction energy: +33.5 ± 0.4 kcal/mol

Reactant: CC(=O)C=O.[Cl-]
Product: CCl.O=C=C[O-]
Barrier: 97.9 ± 2.0 kcal/mol
Reaction energy: +64.5 ± 0.5 kcal/mol

Reactant: C#CCC=O.[C-]#N
Product: C#C/C=C/[O-].C#N
Barrier: 8.1 ± 0.5 kcal/mol
Reaction energy: -2.9 ± 0.5 kcal/mol

Reactant: C#CCC=O.[C-]#N
Product: [C-]#[NH+].[CH-]=C=CC=O
Barrier: 11.3 ± 0.5 kcal/mol
Reaction energy: +8.2 ± 0.5 kcal/mol

Reactant: C#CCC=O.[C-]#N
Product: N#C/C=[C-]\CC=O
Barrier: 18.9 ± 0.5 kcal/mol
Reaction energy: -4.4 ± 0.5 kcal/mol

Reactant: C#CCC=O.[C-]#N
Product: [CH-]=C(C#N)CC=O
Barrier: 21.2 ± 0.5 kcal/mol
Reaction energy: -0.9 ± 0.5 kcal/mol

Reactant: CC#CC=O.[C-]#N
Product: CC(=C=C[O-])C#N
Barrier: 10.3 ± 0.5 kcal/mol
Reaction energy: -19.5 ± 0.5 kcal/mol

Reactant: CC#CC=O.[C-]#N
Product: C#N.C=C=C=C[O-]
Barrier: 11.5 ± 0.5 kcal/mol
Reaction energy: +3.4 ± 0.5 kcal/mol

Reactant: CC#CC=O.[C-]#N
Product: C/[C-]=C(\C#N)C=O
Barrier: 13.2 ± 0.5 kcal/mol
Reaction energy: -14.2 ± 0.5 kcal/mol

Reactant: O=Cc1ccco1.[C-]#N
Product: N#CC([O-])c1ccco1
Barrier: 11.5 ± 0.6 kcal/mol
Reaction energy: +3.1 ± 0.7 kcal/mol

Reactant: O=Cc1ccco1.[C-]#N
Product: N#CC1C=C/C(=C/[O-])O1
Barrier: 17.5 ± 0.7 kcal/mol
Reaction energy: +6.1 ± 0.6 kcal/mol

Reactant: CC(=O)NC=O.[C-]#N
Product: C#N.C/C([O-])=N/C=O
Barrier: 6.4 ± 0.6 kcal/mol
Reaction energy: +5.7 ± 0.6 kcal/mol

Reactant: NCC=O.O=P([O-])(O)O
Product: NCC(O)OP(=O)([O-])O
Barrier: 5.4 ± 0.6 kcal/mol
Reaction energy: -6.7 ± 0.6 kcal/mol

Reactant: C=O.O=P([O-])(O)O
Product: O=P([O-])(O)OCO
Barrier: 2.2 ± 0.5 kcal/mol
Reaction energy: -13.0 ± 0.5 kcal/mol

Reactant: C=O.O=P([O-])(O)O
Product: O=COP(=O)([O-])O.[H][H]
Barrier: 75.5 ± 0.5 kcal/mol
Reaction energy: +5.0 ± 0.5 kcal/mol

Reactant: O=CC(F)(F)F.[F-]
Product: [O-]C(F)C(F)(F)F
Barrier: 3.6 ± 0.5 kcal/mol
Reaction energy: -13.4 ± 0.5 kcal/mol

Reactant: O=CC(F)(F)F.[F-]
Product: FC(F)(F)F.[CH-]=O
Barrier: 72.9 ± 0.5 kcal/mol
Reaction energy: +54.1 ± 0.5 kcal/mol